Calculated relative energies of isomers, kcal/mol (gas phase, electronic energies; best shapes found; ±0.5 kcal/mol)

O=C1CCOC=C1CF  0.0
C=CC(=O)/C(=C\O)CF  5.4
C=CC(=O)C(C=O)CF  12.7
C=COCC(=C=O)CF  30.9
O=C=CCO/C=C/CF  31.1

NC1CC=CSC1  0.0
C=CCS/C=C\N  17.8
C=CCC(N)C=S  22.4

CCC(=O)NOC  0.0
CCC(=N)OOC  31.3
C/C=C(/N)OOC  42.7

CC(=N)NNC=S  0.0
CC1NN=CSN1  11.7
CC(=N)[NH2+]/N=C\[S-]  17.4
C/C=N/N=C\SN  18.3
C/C=N\N=C/SN  19.8
C/C=N/S/C=N\N  22.4
CC1NN[C]SN1  39.2

OC1NNCNO1  0.0
NN1CNOC1O  1.0
C=NOC(O)NN  1.3

C=C1[BH2-][OH+]CC(OCO)NC1  0.0
B[C@@]1(C)CN[C@H](OCO)CO1  0.7
[BH3-]CC1=[O+]CC(OCO)NC1  16.2
[BH3-][C@@]1(C)CN[C@H](OCO)C=[O+]1  39.6

C[C@@H]1C[C@@H](F)CO1  0.0
C[C@@H]1C[C@](C)(F)O1  3.7
C=C(F)CC(C)O  7.5

O=[N+](O)c1cc[nH]c1F  0.0
O=[N+]([O-])C1C=C[NH+]=C1F  16.1
O=[N+](O)C1C=CN=C1F  39.2

C=CCS/C=C/C#N  0.0
C=CCC(C#N)C=S  3.6
C=C[C@@H]1S[C@@H]1C=C=N  22.8

CC(=S)C(=O)C(=O)CN  0.0
CC(=S)C(=O)C(O)C=N  3.0
CC(=S)C(O)C(=O)C=N  3.8
CC(=S)[C@@H]1O[C@H](N)C1=O  10.8